Computed reactions, easiest found (electronic energies, gas phase; reactants and products apart; closed-shell steps only)

**CC1=C(ON)C(C)SC1**
* C=C1CS[C@H](C)[C@H]1ON, activation energy 73.3 ± 2.1 kcal/mol, ΔE 4.8 ± 0.6 kcal/mol

**C#CN(C#CNC)C(C)N**
* C=C=NC#CNC.CC=N, activation energy 32.7 ± 0.7 kcal/mol, ΔE 4.3 ± 0.7 kcal/mol
* C#CN=C=CNC.CC=N, activation energy 33.7 ± 0.7 kcal/mol, ΔE 8.5 ± 0.8 kcal/mol
* C#CN=C=CNC.C=CN, activation energy 39.5 ± 0.7 kcal/mol, ΔE 11.5 ± 0.8 kcal/mol
* C.C#CN(C#CNC)C=N, activation energy 112.5 ± 0.7 kcal/mol, ΔE 13.5 ± 0.7 kcal/mol

**O=C=C1CCNCC1SS**
* O=C=C1C=CNCC1.SS, activation energy 60.6 ± 2.1 kcal/mol, ΔE 17.7 ± 0.7 kcal/mol
* O=C[C@]12C[C@H]1NC[C@H]2SS, activation energy 68.2 ± 0.7 kcal/mol, ΔE 6.6 ± 0.7 kcal/mol
* C=NCC(SS)C(=C)C=O, activation energy 69.3 ± 0.8 kcal/mol, ΔE 15.0 ± 0.7 kcal/mol
* C=NCC/C(C=O)=C\SS, activation energy 70.8 ± 0.7 kcal/mol, ΔE 12.2 ± 0.7 kcal/mol
* C=NCC(SS)C(C)=C=O, activation energy 110.3 ± 0.7 kcal/mol, ΔE 15.6 ± 0.7 kcal/mol

**CC(=N)CO.CP1C=NC1S**
* C[C@H](CO)NS[C@H]1N=CP1C, activation energy 79.1 ± 0.8 kcal/mol, ΔE -7.3 ± 0.8 kcal/mol